Easiest calculated reactions found for FCc1ccc[nH]1, by partner (gas phase, no zero-point energy; relative to separate molecules; ±4 kJ/mol)

barrier and reaction energy in kJ/mol
boron trifluoride → FCC1=CC=C[NH+]1[B-](F)(F)F   -11   -13
hydrogen chloride → FCC1(Cl)C=CCN1   84   +25
cyclopentadiene → FC[C@]12C=C[C@H](N1)[C@H]1C=CC[C@H]12   109   -13
isoprene → CC1=CC[C@]2(CF)NC=C[C@@H]2C1   137   -78
acetic acid → CC(=O)OC1CC=C(CF)N1   141   +18
furan → FCC1=C[C@H]2[C@@H](N1)[C@@H]1C=C[C@H]2O1   153   +37
methanethiol → CSC1(CF)C=CCN1   165   +17
pyrrole → FC[C@]12C=C[C@H](N1)[C@@H]1NC=C[C@@H]12   165   +67
methyl vinyl ether → CO[C@H](C)[C@H]1C=CN=C1CF   166   -25
pyridine → FC[C@]12NC=C[C@H]1[C@H]1C=C[C@@H]2N=C1   171   +67
methylenetrimethylphosphorane → CP1(C)(C)CC2(CF)C=CC1N2   173   +47